Calculated reactions, lowest barriers found (electronic energies, gas phase; products apart, ions in contact; closed-shell steps only; from a machine-learned potential)

reaction, barrier, reaction energy (kJ/mol)
Fc1ccc(N2CC2c2ccco2)cc1 >> FC1=C[C@@H]2C(=NCC=C3OC=C[C@@H]32)C=C1  134 ± 4  68 ± 4
CS/C(=C/N)C(C)(C)CCS >> CSC(C=N)C(C)(C)CCS  267 ± 3  -15 ± 3
CS/C(=C/N)C(C)(C)CCS >> C.CS/C(C=N)=C(\C)CCS  288 ± 3  57 ± 3
CS/C(=C/N)C(C)(C)CCS >> CS[C@@H]1[C@H](N)[C@@H](S)CC1(C)C  389 ± 3  -66 ± 3
C#CN1CC1S(C)(=O)=O >> CS1(=O)=CCN=C=CO1  205 ± 3  109 ± 3
C#CN1CC1S(C)(=O)=O >> C#C/N=C\CS(C)(=O)=O  217 ± 9  -94 ± 3
C#CN1CC1S(C)(=O)=O >> C#CNC(=C)S(C)(=O)=O  263 ± 3  -80 ± 3
C#CN1CC1S(C)(=O)=O >> C#CN1CC1=S(C)(=O)O  263 ± 3  227 ± 3
C#CN1CC1S(C)(=O)=O >> C#C/N=C/C=S(C)(=O)O  266 ± 9  55 ± 3
C#CN1CC1S(C)(=O)=O >> C=S1(=O)OC[C]N2CC21  402 ± 3  273 ± 3
Nc1ccc(N2CC2C2CC2)cc1 >> C=CCC1CN1c1ccc(N)cc1  295 ± 9  -21 ± 4
Nc1ccc(N2CC2C2CC2)cc1 >> NC1=CC/C(=N/CC=C2CC2)C=C1  326 ± 4  116 ± 4
C[C@@H]1OC(=N)C[C@]1(C)O >> C=C(N)OC(C)C(C)=O  226 ± 3  79 ± 3
C[C@@H]1OC(=N)C[C@]1(C)O >> C=CC(C)(O)CC(N)=O  276 ± 3  -9 ± 3
C[C@@H]1OC(=N)C[C@]1(C)O >> CC(=O)C(C)(O)CC=N  350 ± 3  48 ± 3
C[C@@H]1OC(=N)C[C@]1(C)O >> C[C@H](O)[C@@](C)(O)C=C=N  370 ± 3  128 ± 3
C[C@@H]1OC(=N)C[C@]1(C)O >> CC(OC#N)C(C)(C)O  429 ± 3  80 ± 3
COC1(C)NOC=CO1 >> COC(C)=N.O=CC=O  118 ± 3  -119 ± 3
COC1(C)NOC=CO1 >> CO/C(C)=N/O/C=C\O  161 ± 3  -13 ± 3
COC1(C)NOC=CO1 >> CO/C(C)=N\O/C=C\O  181 ± 3  8 ± 3
COC1(C)NOC=CO1 >> CO/C(C)=N/OCC=O  188 ± 3  -27 ± 3
COC1(C)NOC=CO1 >> CO/C(C)=N\OCC=O  195 ± 3  -13 ± 3
COC1(C)NOC=CO1 >> C=C(NO/C=C\O)OC  211 ± 3  70 ± 3
C[C@@H]1C[C@@]1(Cl)[C@@H](C)C(F)=S >> C=C([C@@H](C)C(F)=S)[C@@H](C)Cl  235 ± 9  -29 ± 3
C[C@@H]1C[C@@]1(Cl)[C@@H](C)C(F)=S >> C/C=C(/F)S.CC1C=C1Cl  302 ± 3  258 ± 3
C[C@@H]1C[C@@]1(Cl)[C@@H](C)C(F)=S >> C=C(C)[C@@H](Cl)[C@@H](C)C(F)=S  313 ± 3  -32 ± 3
C[C@@H]1C[C@@]1(Cl)[C@@H](C)C(F)=S >> C=C[C@](C)(Cl)[C@@H](C)C(F)=S  320 ± 3  -21 ± 3
C[C@@H]1C[C@@]1(Cl)[C@@H](C)C(F)=S >> C/C(C(F)=S)=C(/Cl)C(C)C  332 ± 9  -24 ± 3
C[C@@H]1C[C@@]1(Cl)[C@@H](C)C(F)=S >> C[C@@H]1[C@]2(Cl)C[C@H]2C[C@]1(F)S  466 ± 3  191 ± 3
CCCC/C(C)=C/N >> CCCCC(C)C=N  300 ± 2  -1 ± 2
NC1CN1B(O)O >> N=CCNB(O)O  170 ± 2  -86 ± 2
NC1CN1B(O)O >> C1=NC1.NB(O)O  203 ± 2  92 ± 2
NC1CN1B(O)O >> NC/C=N\B(O)O  214 ± 2  -36 ± 2
NC1CN1B(O)O >> NC1[CH-][NH+]1B(O)O  282 ± 2  172 ± 2
NC1CN1B(O)O >> NC1=NC1.OBO  283 ± 2  192 ± 2
CP(C)C1CN1CC(=O)O >> CC(/N=C/C(=O)O)P(C)C  288 ± 9  -64 ± 3
CP(C)C1CN1CC(=O)O >> CP(C)C1CN1C=C(O)O  318 ± 3  88 ± 3
CP(C)C1CN1CC(=O)O >> CN1CC1P(C)C.O=C=O  333 ± 3  -20 ± 3
C[C@]1(Br)C[C@@]1(C)N >> CC1=CC1(C)[NH3+].[Br-]  273 ± 2  97 ± 2
CC(=O)NN1CC1 >> C/C(O)=N\N1CC1  176 ± 2  20 ± 2
CC(=O)NN1CC1 >> C1=NC1.CC(=N)O  235 ± 2  54 ± 2
CC(=O)NN1CC1 >> C=NCOC(C)=N  264 ± 2  -83 ± 2
CC(=O)NN1CC1 >> C=C(O)NN1CC1  282 ± 2  90 ± 2
CC(=O)NN1CC1 >> C.O=C=NN1CC1  344 ± 2  79 ± 2